Loss of formaldehyde, calculated (gas phase, electronic energies; products apart; closed-shell steps only)

reaction energy, barrier in kcal/mol
CCC1(C)[SH+][B-]1(C)CO | C=O.CCC1(C)[SH+][BH-]1C | 23.9 ± 0.6 | 85.8 ± 0.7
C/C(=C\C=C=S)C(C)(Cl)C=O | C=C(Cl)/C(C)=C/C=C=S.C=O | 28.0 ± 0.8 | 84.4 ± 0.8
CO/[N+](C)=C1/[BH2-]O1 | B/C(O)=N\C.C=O | -7.2 ± 0.5 | 55.4 ± 0.6
NN/C(C[SiH2]N)=N/CO | C=O.N=C(C[SiH2]N)NN | 17.3 ± 0.6 | 41.6 ± 0.6
BN(C)CC(O)(C#C)OC | BN(C)CC(O)=C=C.C=O | 15.0 ± 0.7 | 49.2 ± 0.7
COC(C)(CNO)C(=O)Cl | C/C(CNO)=C(/O)Cl.C=O | 25.0 ± 0.7 | 63.8 ± 0.7
COC1(C)CCNC1 | C=O.CC1CCNC1 | 12.7 ± 0.6 | 86.5 ± 2.1
CO[C@]1(F)C=C[C@H](C)C1 | C=O.CC1CC=C(F)C1 | 20.1 ± 0.6 | 57.7 ± 0.6
C/C=C1\OCO[C@H](C)[C@H]1CO | C=O.CCC1=CC(C)OCO1 | 15.4 ± 0.4 | 37.9 ± 0.4
C=C(C)/C(=C\C)C(=N)OC | C=C(C)C(=C=N)CC.C=O | 29.3 ± 0.7 | 65.3 ± 0.7
C=C=C(Cl)CO | C=O.CC#CCl | 23.8 ± 0.4 | 49.0 ± 0.5
C=C(C)C(=C=S)C(N)OC | C=C(C)/C(C=S)=C\N.C=O | 2.3 ± 0.7 | 46.4 ± 0.7
CPC(C)N(C)OCCl | C=O.CPN(C)C(C)Cl | -24.7 ± 0.6 | 46.0 ± 0.6
C[C@]1(CO)C=CC[C@H]1O | C=O.C[C@@H]1C=CC[C@H]1O | 21.9 ± 0.4 | 96.2 ± 0.4
COC(=C=N)C#CO | C=O.NC#CC#CO | 12.1 ± 0.6 | 53.4 ± 0.6